[R]C=C=C with ethanol (addition): computed barriers for 6 substituents R (gas phase, electronic energies; relative to separate molecules; lowest routes found; from a machine-learned potential)

R = 2-hydroxyethyl: C=C=CCCO.CCO → CCO/C(C)=C/CCO

barrier, kJ/mol
C=C=CB(O)O.CCO → CCO/C(C)=C/B(O)O: 189 ± 3
C=C=CC(=O)O.CCO → CCO/C(C)=C/C(=O)O: 189 ± 2
C=C=Cc1cccs1.CCO → CCO/C(C)=C/c1cccs1: 196 ± 3
C=C=CCCO.CCO → CCO/C(C)=C/CCO: 202 ± 2
C=C=CCN.CCO → CCO/C(C)=C/CN: 204 ± 3
C=C=CCF.CCO → CCO/C(C)=C/CF: 211 ± 2